Calculated start, saddle point and product (gas phase, no zero-point energy; from a machine-learned potential, ±3 kJ/mol)

C=C=C1O[C@H]2C[C@@H]1CN2 → C=C=C(O)C1CC=NC1

Start (Å)
C 0.14 -2.55 2.17
C 0.16 -1.69 1.19
C 0.14 -0.81 0.22
O 1.02 -0.83 -0.85
C 0.67 0.36 -1.62
C -0.85 0.39 -1.50
C -0.76 0.39 0.04
C 0.13 1.63 0.26
N 1.05 1.56 -0.91
H -0.45 -3.46 2.12
H 0.72 -2.39 3.07
H 1.13 0.27 -2.59
H -1.29 1.29 -1.91
H -1.31 -0.50 -1.90
H -1.68 0.36 0.61
H -0.46 2.54 0.22
H 0.66 1.59 1.20
H 2.02 1.50 -0.62

Saddle point (Å), 199 kJ/mol above the start
C -0.23 -2.58 2.13
C 0.16 -1.64 1.31
C 0.51 -0.72 0.41
O 1.66 -0.67 -0.22
C 0.43 0.84 -1.94
C -0.88 0.37 -1.41
C -0.51 0.37 0.10
C 0.28 1.68 0.14
N 1.13 1.52 -1.06
H -0.70 -3.49 1.77
H -0.08 -2.49 3.20
H 0.92 0.47 -2.84
H -1.70 1.07 -1.61
H -1.14 -0.61 -1.82
H -1.37 0.32 0.76
H -0.34 2.57 0.03
H 0.92 1.79 1.02
H 1.93 0.84 -0.75

Product (Å), 5 kJ/mol from the start
C -0.51 -2.36 2.38
C -0.02 -1.57 1.46
C 0.42 -0.77 0.52
O 1.65 -0.99 -0.06
C 0.43 1.12 -2.10
C -0.64 0.23 -1.53
C -0.39 0.37 -0.02
C 0.41 1.70 0.05
N 1.01 1.91 -1.28
H -1.07 -3.25 2.12
H -0.37 -2.15 3.43
H 0.70 1.14 -3.15
H -1.63 0.59 -1.82
H -0.55 -0.80 -1.88
H -1.31 0.43 0.55
H -0.25 2.55 0.26
H 1.18 1.69 0.81
H 1.94 -0.19 -0.51

Bond lengths, start to saddle to product (Å; atoms in order): O4-C5 1.45, 2.59, 3.19; N9-H18 1.01, 1.09, 2.42; O4-H18 2.55, 1.62, 0.96